Easiest reactions found, calculated (gas phase, no zero-point energy; products apart; machine-learned potential)

# CC1=C=CNN(CCl)C1O

| product | barrier (kcal/mol) | reaction energy (kcal/mol) | kind |
|---|---|---|---|
| CC#CC=N.O/C=N/CCl | 27.7 ± 0.7 | -19.3 ± 0.7 | retro-[4+2] cycloaddition |

# C[C@@H]1NS[C@](N)(C=O)SO1

| product | barrier (kcal/mol) | reaction energy (kcal/mol) | kind |
|---|---|---|---|
| C[C@@H]1NSC(=N)[C@@H](O)SO1 | 27.6 ± 0.7 | +3.0 ± 0.7 |  |
| C/C=N/SC(N)(C=O)SO | 61.0 ± 0.7 | +10.0 ± 0.7 |  |
| CC(NC=O)OSC(N)=S | 63.2 ± 0.7 | -24.3 ± 0.7 |  |
| C[C@H]1OS[C@]2(N)SN1[C@H]2O | 67.8 ± 0.7 | +17.4 ± 0.7 |  |

# C=C(C)C(=O)C(=C=C=O)OC

| product | barrier (kcal/mol) | reaction energy (kcal/mol) | kind |
|---|---|---|---|
| C=C(C)C(=O)C(=O)C(C)=C=O | 53.9 ± 0.5 | -34.0 ± 0.5 | [1,3] shift of a group |
| C=C1CC(C=O)=C(OC)C1=O | 86.3 ± 2.0 | -27.6 ± 0.4 |  |

# C[Si@@H](O)S[C@@H](N)F

| product | barrier (kcal/mol) | reaction energy (kcal/mol) | kind |
|---|---|---|---|
| C[SiH](O)F.NC=S | 16.9 ± 0.5 | -20.5 ± 0.5 |  |
| C[SiH](O)S.N=CF | 51.3 ± 0.5 | +14.4 ± 0.5 |  |